Calculated reaction energies (gas phase, no zero-point energy; relative to separate molecules; ±3 kJ/mol)

O=C=NCOC(F)(F)F.[SiH4]
* O=CN([SiH3])COC(F)(F)F, ΔE = -145 kJ/mol  (addition)
* FC(F)(F)OC/N=C/O[SiH3], ΔE = -137 kJ/mol  (addition)
* O=C([SiH3])NCOC(F)(F)F, ΔE = -74 kJ/mol  (addition)